Loss of water, calculated (electronic energies, gas phase; products apart; closed-shell steps only; machine-learned potential, ±2 kJ/mol)

reaction energy, barrier in kJ/mol
O/C=C(\CO)CBr → C=C(C=O)CBr.O: +21, 137
CC(C)N(O)CO → CC(C)/N=C/O.O: -146, 253
C[C@H](O)[Si@]1(S)O[C@@H]1CN → C=C[Si@]1(S)O[C@@H]1CN.O: +65, 323
C=C=NC1=N[C@H](O)[C@@H](C)C1 → C=C=NC1=CC(C)C=N1.O: +69, 257
C[C@H](O)N(C)[C@@H](N)O → CC(O)N(C)C=N.O: +11, 162
C=C(O)/C(=C/CN)C(F)Br → C#C/C(=C/CN)C(F)Br.O: +127, 345
CC[C@H](O)[C@@H](O)Br → CC/C(O)=C\Br.O: +71, 364
C=C(O)C(C)(O)/C=C/Br → C=C(O)C(=C)/C=C/Br.O: +52, 302
CN(C)C(O)([SiH3])S → CN(C)C([SiH3])=S.O: -34, 137
CC=C=NC(O)NC → CC#C/N=C/NC.O: +52, 248